Computed activation energies (gas phase, no zero-point energy; closed-shell steps only; from a machine-learned potential)

reaction, barrier (kJ/mol)
CC(C)(F)C1=C=CCCC1 >> C#CC(=C)C(C)(C)F.C=C  199 ± 3
CC(C)(F)C1=C=CCCC1 >> C=C.C=CC#CC(C)(C)F  200 ± 3
CC(C)(F)C1=C=CCCC1 >> C=C=C(CC=C)C(C)(C)F  231 ± 3
CC(C)(F)C1=C=CCCC1 >> C[C@@H]1C[C@@H]1C#CC(C)(C)F  350 ± 3
CC(C)(F)C1=C=CCCC1 >> CC(C)(F)[C@@]12[C@@H]3[C@H]1CC[C@@H]32  429 ± 3
CC1(O)CC(=C=O)C1 >> CC(=O)CC(C)=C=O  309 ± 1
CC1(O)CC(=C=O)C1 >> CC1=CC(=C=O)C1.O  313 ± 1
CC1(O)CC(=C=O)C1 >> C=C1CC(=C=O)C1.O  317 ± 1
CC1(O)CC(=C=O)C1 >> C[C@@]1(O)C[C@]12CC2=O  326 ± 1
CC1(O)CC(=C=O)C1 >> C.O=C=C1CC(=O)C1  372 ± 2
C=C(C)C#C/C(=C\C)CO >> C=C(C)C=C=C=CC.C=O  226 ± 2
C=C(C)C#C/C(=C\C)CO >> C=C(C)C#CC1(CC)CO1  302 ± 2
C=C(C)C#C/C(=C\C)CO >> CC1=C=C=C(CO)C(C)C1  367 ± 9
C=C(C)C#C/C(=C\C)CO >> C=C(C)C#C/C=C\C.C=O  369 ± 2
O=C1N/C(=C\S)CO1 >> O=C1N=C(CS)CO1  175 ± 2
O=C1N/C(=C\S)CO1 >> C=C(N)C=S.O=C=O  193 ± 2
O=C1N/C(=C\S)CO1 >> OC1=[NH+]/C(=C\[S-])CO1  258 ± 2
O=C1N/C(=C\S)CO1 >> N=C1COC(=O)C1S  364 ± 2